Isomers by computed energy, kJ/mol (gas phase, electronic energies; best shapes found; ±3 kJ/mol)

isomer,energy
CCN(CCN=O)C(O)Br,0
CCN(CC)C(Br)ON=O,29
CCN1CCN(O)OC1Br,45

---

isomer,energy
[O-]B(O)CNO,0
[O-]NCB(O)O,85
O=NC[BH-](O)O,99
O[N-]CB(O)O,116

---

isomer,energy
C=C=C(C)/N=C/CN,0
C#C/C(C)=N\CCN,2
C=C=C(C)/N=C\CN,13
C=NC(C)=C=CCN,17
C#CC(=C)NCCN,24

---

isomer,energy
CC1=NC(C)CN1,0
CC(=N)N=C(C)C,38
C=C1NCC(C)N1,51
C/C=N\C(C)=N/C,87
CC(=N)N1CC1C,116
C=[NH+][C-](C)/N=C/C,197

---

isomer,energy
COC(=O)C(O)C(=O)F,0
COC(=O)/C(O)=C(\O)F,49
CO/C(O)=C(\O)C(=O)F,55
CO[C@@]1(O)O[C@@H]1C(=O)F,125

---

isomer,energy
[O-]/C(O)=C\NO,0
[O-]/C(O)=C/NO,6
[O-]C1(O)CNO1,50
O=C(O)CN[O-],61

---

isomer,energy
C[C@@]1(CO)C=C(O)C[C@@]1(N)F,0
C[C@@]1(CON)C[C@@]2(O)C[C@@]12F,344
CC(C)(CON)C1(F)CC1=O,346

---

isomer,energy
COC[C@@H]1S[C@@H]2C=C2C1=S,0
COCSC1=CSC2C=C12,4
COCSC(C=S)=C1C=C1,14
COCSC1=C2C=C2SC1,66
COCSC1=C=C=CSC1,75

---

isomer,energy
C/N=N\C(CN)C(=O)Cl,0
C/N=N\[C@@H]1CN[C@@]1(O)Cl,67
C/N=N\C(CN)=C(\O)Cl,73

---

isomer,energy
C=C1CCC(C)N1CN,0
C/C=C1/CNCN1CC,52
C=CC(=C)N(CC)CN,100
CCN(CN)C1=CCC1,121
C=CC1(C)NCN1CC,134